Loss of hydrogen fluoride, calculated (gas phase, no zero-point energy; products apart; closed-shell steps only; ±0.6 kcal/mol)

(barrier, reaction energy; kcal/mol)
O=C1OC[C@H](F)[C@H]1[C@H]1CO1 | F.O=C1OC=C[C@H]1[C@H]1CO1 | 67.8 | 12.4
C=C1C[C@H](Br)CN1[C@@H](O)F | C=C1CC(Br)CN1C=O.F | 25.6 | -3.4
C=C1CC[C@H](C)[C@]1(N)F | C=C1CCC(C)C1=N.F | 38.8 | 11.6
CCCC(F)(CCC)C(C)=N | CC/C=C(/CCC)C(C)=N.F | 61.3 | 16.2
CC[C@H](S)[C@@H](F)C1CC1 | CC/C(S)=C\C1CC1.F | 61.1 | 12.7
C/N=N/[C@](C)(N)[C@H](N)F | C/N=N/C(C)(N)C=N.F | 43.9 | 19.4
CC(N)(F)C(O)(Cl)Cl | C=C(N)C(O)(Cl)Cl.F | 51.6 | 20.1
F[C@]1([C@@H]2C=CO2)C=NCCC1 | C1=CC(C2=CN=CCC2)O1.F | 65.3 | 8.2
C/C=C/C(F)CS | C/C=C/C=C/S.F | 62.8 | 9.4
C[C@](O)(F)[C@H]1CS1 | C=C(O)C1CS1.F | 57.7 | 19.1